Isomers, calculated energies in kcal/mol (gas phase, no zero-point energy; best shapes found; from a machine-learned potential, ±0.6 kcal/mol)

COC/C(=N\O)C(=O)CBr  0.0
COCC1C(=O)ON1CBr  3.8
COC/C(C=O)=[N+](/[O-])CBr  17.2
COCC(=C=O)N(O)CBr  25.4
COCC1=C(O)ON1CBr  32.7

C/C(N)=C(\C)C=N  0.0
C=C/C(N)=C(/C)N  10.8
C=C1[C@H](N)[C@@]1(C)N  37.8
C=C1[C-](N)C1(C)[NH3+]  92.1

NC[C@H]1CCC[C@@H]1C=O  0.0
OC[C@H]1[C@H]2CC[C@@H]1NC2  5.3
NCC1CCC=C1CO  6.1

C/C=C/C=N\C(=O)N(C)C  0.0
C/C=C\C=N/C(=O)N(C)C  2.1
CC1C=CN=C(N(C)C)O1  3.3
CC1=CC=NC(N(C)C)O1  12.0
CN(C)C1(C)N=CC=CO1  14.5

CC(=S)CC(N)=O  0.0
C=C(C)C(=O)SN  18.3
CC1(SN)CC1=O  50.4

N[C@H]1CCN[C@@H]1O  0.0
NCCC(N)C=O  5.1
NCCC/N=C\O  7.5
N[C-]1CC[NH2+]C1O  65.7
N[C@H]1[CH-]C[NH2+][C@@H]1O  71.5